Calculated reaction energies (electronic energies, gas phase; reactants and products apart; closed-shell steps only)

CC1(ON)CC=C1OP(F)F
  C=C/C(OP(F)F)=C(\C)ON   ΔE -30 ± 3 kJ/mol
  CC1=C(OP(F)F)CC1.N=O   ΔE 105 ± 3 kJ/mol

* * *

BCC=S.C/C=C/C(C)C
  CCC(BCC=S)C(C)C   ΔE -126 ± 3 kJ/mol
  CC(C)[C@@H]1[BH2-]CC=[S+][C@H]1C   ΔE -84 ± 3 kJ/mol
  C=CC(C(C)C)C1C[BH2-][SH+]1   ΔE -95 ± 3 kJ/mol
  B/C=C/SC(CC)C(C)C   ΔE -119 ± 3 kJ/mol
  B/C=C/SC(C)CC(C)C   ΔE -125 ± 3 kJ/mol
  BC[C@@H](S)[C@@H](C)C=C(C)C   ΔE -122 ± 3 kJ/mol

* * *

SCC1=CCC1
  C=CC(=C)CS   ΔE -37 ± 2 kJ/mol
  C1CC2(C1)CS2   ΔE -23 ± 2 kJ/mol
  C=C1C=CC1.S   ΔE 89 ± 2 kJ/mol

* * *

C=NCC(N)C(=C)CCN
  C=NCC/C(=C\N)CCN   ΔE -23 ± 3 kJ/mol
  CN1C=C(CCN)C(N)C1   ΔE -54 ± 3 kJ/mol
  C=C1C[C@@H](N)CNC[C@@H]1N   ΔE -58 ± 3 kJ/mol

* * *

NCCCCl.O=C1NC2=C1C2
  OC1(NCCCCl)NC2=C1C2   ΔE -36 ± 3 kJ/mol

* * *

CC=C=C(C)N(N)CC
  C/C=N/N.CC#CCC   ΔE 38 ± 3 kJ/mol
  C/C=C(CC)\C(C)=N\N   ΔE -115 ± 3 kJ/mol
  C=C(/[C-]=C\C)[NH+](N)CC   ΔE 220 ± 3 kJ/mol
  C.C#CC(=C)N(N)CC   ΔE 92 ± 3 kJ/mol

* * *

CC[SiH2]C(N)S
  CC[SiH2]C([NH3+])[S-]   ΔE 87 ± 2 kJ/mol
  CC[SiH](S)CN   ΔE -100 ± 2 kJ/mol
  CC[Si@@H]1S[C@@H]1N.[H][H]   ΔE 57 ± 2 kJ/mol
  CC[SiH-]C([NH3+])S   ΔE 221 ± 2 kJ/mol
  CC/[SiH]=C\N.S   ΔE 171 ± 2 kJ/mol
  CC/[SiH]=C/N.S   ΔE 171 ± 2 kJ/mol
  CC[Si@@H]1N[C@H]1S.[H][H]   ΔE 137 ± 2 kJ/mol

* * *

CC[C@@]1(F)[C@@H](C)[C@]1(F)Br
  CC/C(=C(\F)Br)C(C)F   ΔE -45 ± 3 kJ/mol
  C/C=C(/Br)C(F)(F)CC   ΔE -79 ± 3 kJ/mol
  CCC1=C(C)C1(F)Br.F   ΔE 77 ± 3 kJ/mol
  C/C=C1\[C@@H](C)[C@]1(F)Br.F   ΔE 87 ± 3 kJ/mol
  Br.CCC1(F)C(C)=C1F   ΔE 139 ± 3 kJ/mol

* * *

CC(C)(O)[C@@]1(P)C[C@H]1N
  CC(C)(O)C(=P)CCN   ΔE -8 ± 3 kJ/mol
  CC(C)=C(P)CC(N)O   ΔE -33 ± 3 kJ/mol
  CC(N)C(=P)C(C)(C)O   ΔE -28 ± 3 kJ/mol
  CC(C)=O.N[C@@H]1C[C@H]1P   ΔE 65 ± 3 kJ/mol
  CC(C)(O)C(C)(P)C=N   ΔE -44 ± 3 kJ/mol
  C.CC(=O)[C@@]1(P)C[C@H]1N   ΔE 37 ± 3 kJ/mol

* * *

C/C(NO)=C(\C)C(=O)NN
  CC(=C(/O)NN)/C(C)=N/O   ΔE 27 ± 3 kJ/mol
  C/C(NO)=C(C)/C(O)=N\N   ΔE 54 ± 3 kJ/mol
  C/C(=N\O)C(C)C(=O)NN   ΔE -42 ± 3 kJ/mol

* * *

NC/C=C/SC(=S)C=O
  N/C=C\[C@@H]1S[C@@]1(S)C=O   ΔE -8 ± 3 kJ/mol
  NCC(C=S)C(=S)C=O   ΔE 20 ± 3 kJ/mol
  NCC(C=S)OC=C=S   ΔE 135 ± 3 kJ/mol
  NCC/C=[S+]\C([S-])=C=O   ΔE 145 ± 9 kJ/mol
  NCCC1SC(=S)C1=O   ΔE -45 ± 3 kJ/mol
  C#CCN.O=CC(=S)S   ΔE 154 ± 3 kJ/mol
  N/C=C/C1OCC(=S)S1   ΔE -37 ± 3 kJ/mol
  NCC1CSC(=C=O)S1   ΔE -28 ± 3 kJ/mol

* * *

BCC(C)C=C
  CC1CBCC1   ΔE -110 ± 2 kJ/mol
  C[C@@H]1BC[C@H]1C   ΔE -10 ± 2 kJ/mol
  BC[C@@H]1C[C@H]1C   ΔE 26 ± 2 kJ/mol
  B/C=C\C(C)C   ΔE -23 ± 2 kJ/mol